Calculated reactions, lowest barriers found (gas phase, no zero-point energy; reactants and products apart; closed-shell steps only)

Start: N/C=C1\CNC1N
→ N=C/C(=C/N)CN: barrier 1.94 ± 0.09 eV, reaction energy -0.77 ± 0.02 eV
→ N.N/C=C1/C=NC1: barrier 2.84 ± 0.02 eV, reaction energy 0.58 ± 0.02 eV  (loss of ammonia)
→ NC[C@]12CN1[C@@H]2N: barrier 3.88 ± 0.02 eV, reaction energy 0.72 ± 0.02 eV

Start: BC(CC)C(C)(C)F
→ BF.CCC=C(C)C: barrier 0.28 ± 0.02 eV, reaction energy -0.80 ± 0.02 eV
→ BC(CC)=C(C)C.F: barrier 2.11 ± 0.02 eV, reaction energy 0.45 ± 0.02 eV  (loss of hydrogen fluoride)
→ BC(CC)C(=C)C.F: barrier 2.25 ± 0.03 eV, reaction energy 0.79 ± 0.02 eV  (loss of hydrogen fluoride)
→ BCC(C)(C)F.C=C: barrier 2.73 ± 0.02 eV, reaction energy 0.99 ± 0.02 eV  (loss of ethylene)

Start: SOC1=CCOC1Br
→ Br.SOc1ccoc1: barrier 1.21 ± 0.02 eV, reaction energy 0.29 ± 0.02 eV  (loss of hydrogen bromide)
→ SOC1=COCC1Br: barrier 1.24 ± 0.02 eV, reaction energy 0.17 ± 0.02 eV  ([1,3] shift of a group)
→ C=CC(Br)(C=O)OS: barrier 1.96 ± 0.03 eV, reaction energy 0.24 ± 0.03 eV
→ SOc1ccoc1Br.[H][H]: barrier 2.95 ± 0.02 eV, reaction energy 1.22 ± 0.02 eV  (loss of hydrogen)

Start: C#C[C@H]1C[C@H]1C.C=NCN=C=O
→ C=N/C=N\C(=O)C(=C)[C@H]1C[C@H]1C: barrier 1.62 ± 0.04 eV, reaction energy -1.28 ± 0.04 eV  (addition)

Start: C=C(C)C(C)NC=N
→ C/C=C(\C)CNC=N: barrier 1.89 ± 0.02 eV, reaction energy 0.04 ± 0.02 eV  ([3,3] sigmatropic shift)
→ C/C=C(/C)CNC=N: barrier 1.90 ± 0.03 eV, reaction energy 0.06 ± 0.02 eV  ([3,3] sigmatropic shift)
→ C=C(C)C(C)/N=C/N: barrier 2.06 ± 0.02 eV, reaction energy 0.00 ± 0.02 eV  ([1,3] hydrogen shift)
→ C=C1CNCNC1C: barrier 2.44 ± 0.02 eV, reaction energy 0.15 ± 0.02 eV
→ C=CC(=C)C.N=CN: barrier 2.47 ± 0.02 eV, reaction energy 0.74 ± 0.02 eV
→ C=C(C)C(C)/N=C\N: barrier 2.93 ± 0.03 eV, reaction energy 0.08 ± 0.02 eV
→ CC=C(C)C.N=C=N: barrier 2.97 ± 0.02 eV, reaction energy 0.62 ± 0.02 eV
→ C[C@H]1CNC=N[C@@H]1C: barrier 3.20 ± 0.02 eV, reaction energy -0.56 ± 0.02 eV
→ C[C@H]1CNC=N[C@H]1C: barrier 3.38 ± 0.09 eV, reaction energy -0.53 ± 0.02 eV
→ C[C@H]1CN(C=N)[C@@H]1C: barrier 3.77 ± 0.09 eV, reaction energy 0.29 ± 0.02 eV

Start: C=C(CCC)NC(C)O
→ CC=O.CCCC(C)=N: barrier 1.49 ± 0.03 eV, reaction energy 0.44 ± 0.03 eV  (loss of acetaldehyde)
→ C=C(N)CCC.CC=O: barrier 2.08 ± 0.03 eV, reaction energy 0.60 ± 0.03 eV  (loss of acetaldehyde)
→ C=C(CCC)/N=C/C.O: barrier 2.56 ± 0.03 eV, reaction energy 0.56 ± 0.03 eV  (loss of water)
→ CCC/C(C)=N\C(C)O: barrier 2.82 ± 0.03 eV, reaction energy -0.08 ± 0.03 eV  ([1,3] hydrogen shift)
→ C=C(CCC)[NH2+]C([CH2-])O: barrier 3.28 ± 0.03 eV, reaction energy 3.16 ± 0.03 eV  ([1,3] hydrogen shift)
→ CCC[C@H]1CO[C@@H](C)N1: barrier 3.60 ± 0.03 eV, reaction energy -0.12 ± 0.03 eV
→ CCC[C@H]1CO[C@H](C)N1: barrier 3.60 ± 0.03 eV, reaction energy -0.10 ± 0.03 eV
→ C.C=C(CCC)NC=O: barrier 3.66 ± 0.03 eV, reaction energy 0.02 ± 0.03 eV  (loss of methane)

Start: C/C=C1\C=C=NC1
→ CC1C/C1=C\C#N: barrier 0.77 ± 0.09 eV, reaction energy -1.97 ± 0.09 eV  ([1,5] shift of a group)
→ C=CC1=CC=NC1: barrier 3.55 ± 0.09 eV, reaction energy -2.73 ± 0.09 eV  ([1,5] hydrogen shift)

Start: CC1(S)P/C1=C(/N)C#N
→ CC(=S)P/C=C(\N)C#N: barrier 1.77 ± 0.03 eV, reaction energy -0.53 ± 0.03 eV
→ CC12[SH+]P1[C-]2C(N)C#N: barrier 3.23 ± 0.03 eV, reaction energy 2.42 ± 0.03 eV

Start: FC1CCC(=S)CO1
→ F.S=C1CC=COC1: barrier 2.46 ± 0.02 eV, reaction energy 0.81 ± 0.02 eV  (loss of hydrogen fluoride)
→ FC1CCC(S)=CO1: barrier 2.54 ± 0.02 eV, reaction energy -0.06 ± 0.02 eV  ([1,3] hydrogen shift)
→ FC1CC=C(S)CO1: barrier 2.65 ± 0.02 eV, reaction energy 0.10 ± 0.02 eV  ([1,3] hydrogen shift)
→ C=C(S)CCC(=O)F: barrier 2.88 ± 0.02 eV, reaction energy -0.37 ± 0.02 eV
→ O=CCCC(=S)CF: barrier 3.31 ± 0.02 eV, reaction energy 0.42 ± 0.02 eV
→ OCC(=S)C/C=C\F: barrier 3.72 ± 0.02 eV, reaction energy 0.80 ± 0.02 eV
→ OCC(=S)C/C=C/F: barrier 3.77 ± 0.02 eV, reaction energy 0.85 ± 0.02 eV
→ O=CC(=S)CCCF: barrier 4.33 ± 0.09 eV, reaction energy 0.41 ± 0.02 eV

Start: [BH3-][O+](C)CCCBr
→ BOC.CCCBr: barrier 2.80 ± 0.02 eV, reaction energy -1.34 ± 0.02 eV
→ BOCCCBr.C: barrier 2.93 ± 0.02 eV, reaction energy -1.56 ± 0.02 eV  (loss of methane)

Start: O=C1CNSCO1
→ NCC(=O)OC=S: barrier 2.66 ± 0.02 eV, reaction energy -0.21 ± 0.02 eV
→ O=CCNSC=O: barrier 2.88 ± 0.02 eV, reaction energy 0.45 ± 0.02 eV
→ OC12CN1SCO2: barrier 3.06 ± 0.02 eV, reaction energy 1.46 ± 0.02 eV
→ OC1=CNSCO1: barrier 3.14 ± 0.02 eV, reaction energy 0.91 ± 0.02 eV  ([1,3] hydrogen shift)

Start: CO/C(=C\BC(C)N)NS
→ B/C=C(/NS)OC.CC=N: barrier 2.06 ± 0.03 eV, reaction energy 1.05 ± 0.03 eV
→ CO/C(CBC(C)N)=N\S: barrier 2.23 ± 0.03 eV, reaction energy -0.02 ± 0.03 eV  ([1,3] hydrogen shift)
→ CO/C(=C\[BH-]1CC1[NH3+])NS: barrier 2.78 ± 0.03 eV, reaction energy 1.26 ± 0.03 eV